Easiest reactions found, calculated (gas phase, no zero-point energy; products apart; closed-shell steps only; machine-learned potential)

From C=C[C@@](C)(F)[C@](C)(F)N=S

| product | barrier (kcal/mol) | reaction energy (kcal/mol) | kind |
|---|---|---|---|
| C/C(F)=C/CS/N=C(\C)F | 23 ± 2 | -23 ± 2 | [3,3] sigmatropic shift |
| C/C(F)=N/S.C=CC(=C)F | 32 ± 2 | 1 ± 2 |  |
| C/C(F)=N/S.C=C=C(C)F | 48 ± 2 | 17 ± 2 |  |

From CCC(C)(CCOC)NO

| product | barrier (kcal/mol) | reaction energy (kcal/mol) | kind |
|---|---|---|---|
| CCC(C)CCOC.N=O | 105 ± 1 | 31 ± 1 |  |